Calculated reactions and barriers (electronic energies, gas phase; machine-learned potential, ±4 kJ/mol)

reactant: COCOP(=O)(OP(O)(O)=[O:2])[OH:1]
product: COCOP(=O)(O[P+](O)(O)[OH:2])[O-:1]
bonds: broken O1-H3; formed O2-H3
reaction energy: 47 kJ/mol
barrier: 54 kJ/mol

reactant: COCOP(O)(OP(=O)(O)[OH:2])=[O:1]
product: COCO[P+](O)(OP(=O)(O)[O-:2])[OH:1]
bonds: broken O2-H3; formed O1-H3
reaction energy: 41 kJ/mol
barrier: 57 kJ/mol


reactant: C[Si](C)(C)COP(O)(OP(=O)(O)[OH:2])=[O:1]
product: C[Si](C)(C)CO[P+](O)(OP(=O)(O)[O-:2])[OH:1]
bonds: broken O2-H3; formed O1-H3
reaction energy: 38 kJ/mol
barrier: 42 kJ/mol

reactant: C[Si](C)(C)COP(=O)(OP(O)(O)=[O:2])[OH:1]
product: C[Si](C)(C)COP(=O)(O[P+](O)(O)[OH:2])[O-:1]
bonds: broken O1-H3; formed O2-H3
reaction energy: 46 kJ/mol
barrier: 49 kJ/mol


reactant: C=CCCOP(O)(OP(=O)(O)[OH:2])=[O:1]
product: C=CCCO[P+](O)(OP(=O)(O)[O-:2])[OH:1]
bonds: broken O2-H3; formed O1-H3
reaction energy: 43 kJ/mol
barrier: 47 kJ/mol

reactant: C=CCCOP(=O)(OP(O)(O)=[O:2])[OH:1]
product: C=CCCOP(=O)(O[P+](O)(O)[OH:2])[O-:1]
bonds: broken O1-H3; formed O2-H3
reaction energy: 43 kJ/mol
barrier: 53 kJ/mol